Computed reactions and their energies (electronic energies, gas phase; ±0.8 kcal/mol)

reaction, reaction energy (kcal/mol)
C=CC1=C=C(O)C(=C)NC1 -> C=CC1=C=C([O-])C(C)=[NH+]C1 | 10.0